Calculated reaction path (gas phase, no zero-point energy; machine-learned potential, ±0.6 kcal/mol)

OCCCC(F)=C1CC1 → F.OCCC=C=C1CC1 (loss of hydrogen fluoride)

20
reactant, positions in Å
O -2.648 -0.214 0.394
C -2.493 0.268 -0.927
C -1.170 0.980 -1.176
C 0.057 0.075 -1.340
C 0.434 -0.703 -0.128
F -0.351 -1.810 0.060
C 1.377 -0.451 0.748
C 2.460 0.436 1.173
C 2.060 -0.795 1.992
H -2.062 -0.965 0.510
H -2.625 -0.539 -1.655
H -3.307 0.976 -1.074
H -0.999 1.689 -0.365
H -1.276 1.559 -2.097
H 0.916 0.690 -1.608
H -0.113 -0.628 -2.159
H 2.203 1.408 1.571
H 3.398 0.390 0.638
H 2.738 -1.636 1.990
H 1.533 -0.628 2.921

20
transition state, 64.2 kcal/mol above the reactant
O -2.037 -0.061 0.421
C -2.304 0.361 -0.892
C -1.101 1.042 -1.542
C 0.135 0.137 -1.535
C 0.807 -0.022 -0.320
F -0.412 -1.971 -0.245
C 1.445 -0.136 0.758
C 2.316 0.452 1.827
C 1.717 -0.903 1.996
H -1.517 -0.893 0.335
H -2.612 -0.486 -1.513
H -3.134 1.068 -0.856
H -0.885 1.977 -1.026
H -1.339 1.283 -2.579
H 0.811 0.216 -2.382
H -0.206 -0.988 -1.415
H 1.884 1.285 2.361
H 3.364 0.527 1.580
H 2.346 -1.769 1.861
H 0.855 -1.022 2.635

20
product, 17.6 kcal/mol relative to the reactant
O -2.762 -0.516 -0.193
C -2.487 0.189 -1.386
C -1.256 1.085 -1.273
C 0.035 0.315 -1.246
C 0.849 0.253 -0.213
F -0.553 -2.444 -0.041
C 1.624 0.178 0.814
C 2.770 0.696 1.579
C 1.997 -0.525 2.054
H -2.191 -1.286 -0.141
H -2.378 -0.496 -2.232
H -3.359 0.812 -1.577
H -1.347 1.692 -0.374
H -1.242 1.756 -2.136
H 0.314 -0.216 -2.153
H -0.090 -1.646 -0.168
H 2.634 1.620 2.120
H 3.757 0.538 1.167
H 2.471 -1.492 1.960
H 1.347 -0.407 2.909

Changing bonds at start, saddle and product (Å; atoms numbered as listed): C4-H16 1.09, 1.18, 2.24; C5-F6 1.37, 2.30, 3.04; F6-H16 2.53, 1.54, 0.93


C[C@@H]1N[C@@H](CN)CO1 → C/C=N\C(CN)CO

20
reactant, positions in Å
C 0.720 -2.548 -0.204
C -0.357 -1.712 0.456
N -0.909 -0.732 -0.463
C -0.006 0.423 -0.345
C -0.777 1.723 -0.422
N 0.154 2.848 -0.390
C 0.717 0.221 1.009
O 0.166 -0.971 1.559
H 1.167 -3.220 0.526
H 0.290 -3.130 -1.016
H 1.505 -1.914 -0.616
H -1.150 -2.348 0.847
H -1.812 -0.454 -0.097
H 0.718 0.394 -1.163
H -1.421 1.794 0.458
H -1.423 1.704 -1.306
H -0.346 3.721 -0.290
H 0.664 2.904 -1.263
H 0.526 1.040 1.699
H 1.796 0.121 0.876

20
transition state, 61.3 kcal/mol above the reactant
C 0.795 -2.448 -0.725
C -0.516 -1.962 -0.252
N -0.849 -0.734 -0.140
C 0.054 0.409 -0.055
C -0.757 1.676 -0.266
N 0.161 2.786 -0.491
C 0.592 0.273 1.454
O -0.270 -0.439 2.191
H 1.255 -2.990 0.103
H 0.656 -3.151 -1.544
H 1.457 -1.645 -1.028
H -1.267 -2.685 0.038
H -1.662 -0.578 0.452
H 0.832 0.320 -0.811
H -1.314 1.865 0.653
H -1.483 1.539 -1.077
H -0.300 3.671 -0.334
H 0.493 2.787 -1.446
H 0.725 1.331 1.751
H 1.617 -0.160 1.386

20
product, 7.3 kcal/mol relative to the reactant
C 0.418 -1.823 -1.791
C -0.496 -1.927 -0.602
N -0.610 -1.125 0.377
C 0.211 0.078 0.435
C -0.537 1.224 -0.244
N 0.296 2.422 -0.269
C 0.458 0.368 1.911
O -0.757 0.435 2.626
H 1.351 -2.354 -1.593
H -0.047 -2.294 -2.654
H 0.659 -0.794 -2.043
H -1.135 -2.807 -0.571
H -1.260 -0.339 2.349
H 1.182 -0.056 -0.057
H -1.431 1.435 0.340
H -0.864 0.893 -1.236
H -0.263 3.242 -0.451
H 0.987 2.366 -1.005
H 0.951 1.331 2.015
H 1.108 -0.412 2.321

Changing bonds at start, saddle and product (Å; atoms numbered as listed): C2-O8 1.43, 2.89, 4.01; N3-H13 1.01, 1.02, 2.22; O8-H13 2.63, 2.23, 0.96